Lowest calculated barriers found (electronic energies, gas phase; relative to the pair in contact; products in contact; machine-learned potential)

C=C=C[Si](C)(C)C.[Cl-]
1. [CH2-]/C(Cl)=C/[Si](C)(C)C; energy change 20 ± 1 kcal/mol, barrier 23 ± 1 kcal/mol  (addition)


C=C=CCC#N.[C-]#N
1. C#N.C=[C-]/C=C\C#N; energy change 9 ± 1 kcal/mol, barrier 13 ± 1 kcal/mol  (hydrogen transfer between molecules)
2. [CH2-]/C(C#N)=C/CC#N; energy change -14 ± 1 kcal/mol, barrier 18 ± 1 kcal/mol  (addition)
3. C=[C-]C(C#N)CC#N; energy change 5 ± 1 kcal/mol, barrier 19 ± 1 kcal/mol  (addition)
4. N#CC/[C-]=C\CC#N; energy change 1 ± 1 kcal/mol, barrier 20 ± 1 kcal/mol  (addition)


C=C=CCO.C=[NH2+]
1. C=C(/C=C/O)C[NH3+]; energy change -31 ± 1 kcal/mol, barrier 23 ± 1 kcal/mol  (addition)
2. [NH3+]CCC#CCO; energy change -17 ± 1 kcal/mol, barrier 26 ± 1 kcal/mol  (addition)
3. C#CC(CO)[NH2+]C; energy change -12 ± 1 kcal/mol, barrier 36 ± 1 kcal/mol  (addition)


C=C=COC(F)(F)F.CC#[O+]
1. C#CC(OC(F)(F)F)C(C)=[OH+]; energy change -5 ± 1 kcal/mol, barrier 18 ± 1 kcal/mol  (addition)
2. C=C=[O+]C(=C)COC(F)(F)F; energy change 14 ± 1 kcal/mol, barrier 39 ± 1 kcal/mol  (addition)


C=C=CS(C)(=O)=O.[C-]#N
1. C=C(C#N)C=S(C)(=O)[O-]; energy change -32 ± 1 kcal/mol, barrier 9 ± 1 kcal/mol  (addition)
2. C#CC=S(C)(=O)[O-].C#N; energy change 4 ± 1 kcal/mol, barrier 10 ± 1 kcal/mol  (hydrogen transfer between molecules)
3. C#N.C=C=C=S(C)(=O)[O-]; energy change 3 ± 1 kcal/mol, barrier 11 ± 1 kcal/mol  (hydrogen transfer between molecules)
4. [C-]#[N+]C(=C)C=S(C)(=O)[O-]; energy change -10 ± 1 kcal/mol, barrier 13 ± 1 kcal/mol  (addition)


C=C=CCO.[NH4+]
1. CC1=CC[OH+]1.N; energy change 15 ± 1 kcal/mol, barrier 25 ± 1 kcal/mol
2. C=C([NH3+])CCO; energy change -38 ± 1 kcal/mol, barrier 29 ± 1 kcal/mol  (addition)


C=C=Cc1ccncc1.[NH4+]
1. C=C[CH+]c1ccncc1.N; energy change 8 ± 1 kcal/mol, barrier 19 ± 1 kcal/mol  (hydrogen transfer between molecules)
2. C=C([NH3+])Cc1ccncc1; energy change -26 ± 1 kcal/mol, barrier 35 ± 1 kcal/mol  (addition)


C=C=CC#N.C[S-]
1. C=C=[C-]C#N.CS; energy change 4 ± 1 kcal/mol, barrier 5 ± 1 kcal/mol  (hydrogen transfer between molecules)
2. C#C[CH-]C#N.CS; energy change 4 ± 1 kcal/mol, barrier 7 ± 1 kcal/mol  (hydrogen transfer between molecules)
3. CSC/[C-]=C\C#N; energy change 2 ± 1 kcal/mol, barrier 19 ± 1 kcal/mol  (addition)
4. C#C[CH2-].CSC#N; energy change 34 ± 1 kcal/mol, barrier 38 ± 1 kcal/mol  (substitution at carbon)


C=C=CNC(C)=O.[Br-]
1. C=C=C/N=C(/C)O.[Br-]; energy change 14 ± 1 kcal/mol, barrier 46 ± 1 kcal/mol  (hydrogen shift, carried by another molecule)
2. C#CCBr.CC(=N)[O-]; energy change 57 ± 1 kcal/mol, barrier 69 ± 1 kcal/mol
3. C=C=CBr.CC(=N)[O-]; energy change 58 ± 1 kcal/mol, barrier 75 ± 1 kcal/mol  (substitution at carbon)


C=C=Cc1ccc(Cl)cc1.[OH-]
1. C=C(O)[CH-]c1ccc(Cl)cc1; energy change -34 ± 1 kcal/mol, barrier 6 ± 1 kcal/mol  (addition)


C=C=CC1CCC1.[Cl-]
1. [CH2-]/C(Cl)=C\C1CCC1; energy change 26 ± 1 kcal/mol, barrier 27 ± 1 kcal/mol  (addition)
2. C=[C-]/C=C\CCCCl; energy change 34 ± 1 kcal/mol, barrier 50 ± 1 kcal/mol
3. C=C=CC(Cl)CC[CH2-]; energy change 64 ± 1 kcal/mol, barrier 70 ± 1 kcal/mol
4. C=C=CC([CH2-])CCCl; energy change 59 ± 1 kcal/mol, barrier 76 ± 2 kcal/mol


C=C=CCOC.[NH4+]
1. C[O+]1CC=CC1.N; energy change -11 ± 1 kcal/mol, barrier 21 ± 1 kcal/mol